Computed reactions and their energies (electronic energies, gas phase; reactants and products apart; closed-shell steps only; ±0.8 kcal/mol)

# NCC(Cl)C=O.OCC#CC=S
- NC[C@@H](Cl)[C@H]1OC(CO)=C=CS1: ΔE -8 kcal/mol  ([4+2] cycloaddition)
- NC[C@@H](Cl)[C@@H](O)C(=C=CO)C=S: ΔE -21 kcal/mol  (addition)
- NCC(Cl)C(=O)C(=C=CS)CO: ΔE -33 kcal/mol  (addition)

# CCN(C)N1CCC1C
- C/C=N/N(C)CC.C=C: ΔE +9 kcal/mol  (retro-[2+2] cycloaddition)